[1,2] shift of a group, calculated barrier and reaction energy (gas phase, electronic energies; closed-shell steps only; from a machine-learned potential)

barrier, reaction energy in kJ/mol
- CC1(C)CCCBC1=O → CC1(C)CCC[BH-]1C#[O+]: 61 ± 3, -32 ± 3
- C/N=C1\BCN=CC1 → C[N+]#C[BH-]1CC=NC1: 73 ± 2, -27 ± 2
- CC1C#[N+]C=C1[O-] → CC1=CC(=O)C=N1: 133 ± 9, -251 ± 9
- C[C@@H]1N[C@]1(O)OC(C)(C)S → C[C-](C)[SH+]OC1(O)NC1C: 246 ± 3, +173 ± 3
- CO/C=C(\C)N=O → CC(=[N+]=O)C(C)[O-]: 291 ± 9, +169 ± 9
- CCC1NNPCO1 → C=[PH]1NNC(CC)O1: 332 ± 9, +13 ± 2